Calculated relative energies of isomers, kcal/mol (gas phase, no zero-point energy; best shapes found; ±0.6 kcal/mol)

C=COC(=O)C(C)N  0.0
C=COC(C)(O)C=N  16.6
CO[C@@]1(C=N)O[C@@H]1C  33.9
C=CO/C(=C/N)OC  36.5